Calculated reactions, lowest barriers found (gas phase, electronic energies; relative to the pair in contact; products in contact; closed-shell steps only)

From N#C/C=C\Br.O=[N+]=O

| product | reaction energy (kJ/mol) | barrier (kJ/mol) | kind |
|---|---|---|---|
| N#C/C(=C\Br)[N+](=O)O | -130 ± 2 | 117 ± 3 | addition |
| O=[N+](O)N=C=C=CBr | 29 ± 2 | 157 ± 2 | addition |

* * *

From N#C/C=C/c1ccc(C(F)(F)F)cc1.O=[N+]=O

| product | reaction energy (kJ/mol) | barrier (kJ/mol) | kind |
|---|---|---|---|
| N#C/C=C/c1ccc([C+](F)F)cc1.O=[N+]([O-])F | 59 ± 5 | 83 ± 5 | halogen transfer |

* * *

From CC(=O)O/C=C/C#N.O=[N+]=O

| product | reaction energy (kJ/mol) | barrier (kJ/mol) | kind |
|---|---|---|---|
| CC(=O)O/C=C/C#[N+][O-].N#[O+] | 23 ± 3 | 116 ± 3 | substitution at oxygen |

* * *

From CC#C/C=C\C#N.O=[N+]=O

| product | reaction energy (kJ/mol) | barrier (kJ/mol) | kind |
|---|---|---|---|
| C=C=C(/C=C\C#N)[N+](=O)O | -125 ± 3 | 38 ± 3 | addition |
| CC#C/C=C\C#[N+][O-].N#[O+] | -25 ± 3 | 78 ± 3 | substitution at oxygen |

* * *

From N#C/C=C/C(F)F.O=[N+]=O

| product | reaction energy (kJ/mol) | barrier (kJ/mol) | kind |
|---|---|---|---|
| N#CC(C=C(F)F)[N+](=O)O | -3 ± 3 | 205 ± 3 | addition |
| O=[N+]1N=C=CC(C(F)F)O1 | 226 ± 3 | 239 ± 3 | [4+2] cycloaddition |

* * *

From N#C/C=C\C(F)(F)F.O=[N+]=O

| product | reaction energy (kJ/mol) | barrier (kJ/mol) | kind |
|---|---|---|---|
| N#CC(C=O)C(F)(F)F.N#[O+] | -164 ± 3 | 245 ± 9 |  |

* * *

From C#C/C=C/C#N.O=[N+]=O

| product | reaction energy (kJ/mol) | barrier (kJ/mol) | kind |
|---|---|---|---|
| N#CC=C=C=CO[NH+]=O | 36 ± 3 | 221 ± 3 | addition |

* * *

From C=[OH+].N#C/C=C/B(O)O

| product | reaction energy (kJ/mol) | barrier (kJ/mol) | kind |
|---|---|---|---|
| N#C/C=C/B(O)[OH+]CO | -3 ± 3 | 58 ± 3 | addition |